Retro-[2+2] cycloaddition: 12 computed examples (electronic energies, gas phase; products apart; closed-shell steps only)

(barrier, reaction energy; kcal/mol)
- CC1(CO)OCO1 → C=O.CC(=O)CO: 42.2 ± 0.3, -2.4 ± 0.3
- CC1(C=O)CNC1 → C=C(C)C=O.C=N: 64.2 ± 2.1, 9.7 ± 0.5
- C1=CC(C2CCC2)C=C1 → C=C.C=CC1C=CC=C1: 69.2 ± 2.0, 22.8 ± 0.4
- CP1COC1 → C=O.C=PC: 56.1 ± 2.0, 13.1 ± 0.3
- CCOSN1OC(=O)C1C → C/C=N\SOCC.O=C=O: 12.1 ± 0.7, -46.3 ± 0.7
- C1=N[C@@H]2CO[C@@H]2N1 → C=O.c1c[nH]cn1: 43.2 ± 0.5, -4.9 ± 0.5
- CC1(C)CC1(N)C1OC(=N)O1 → CC1(C)CC1(N)C=O.N=C=O: 31.7 ± 0.8, -9.6 ± 0.8
- CC1NCO1 → C=O.CC=N: 37.5 ± 0.3, 3.0 ± 0.4
- CCC1CC(=O)N1CS → C=CCC.O=C=NCS: 52.2 ± 0.6, 19.8 ± 0.6
- N=C(F)C1CCO1 → C=CC(=N)F.C=O: 58.3 ± 2.1, 8.5 ± 0.5
- C=C(O)C1C=NC1=O → C#N.C=C(O)C=C=O: 44.3 ± 0.6, 5.5 ± 0.6
- CC(C)C1(C)OC(F)(F)O1 → CC(=O)C(C)C.O=C(F)F: 37.2 ± 0.7, 1.9 ± 0.7